Calculated reactions, lowest barriers found (gas phase, electronic energies; reactants and products apart; closed-shell steps only; machine-learned potential)

Reactions of C/N=N\C=N/O.NCC1=C(O)C1

| product | reaction energy (kJ/mol) | barrier (kJ/mol) |
|---|---|---|
| CNN(/C=N\O)C1(CN)CC1=O | -184 ± 4 | 49 ± 4 |
| C=NN(/C=N\O)[C@@]1(O)C[C@@H]1CN | -256 ± 4 | 98 ± 4 |

---

Reactions of CC(C)/C(F)=C/N

| product | reaction energy (kJ/mol) | barrier (kJ/mol) |
|---|---|---|
| CC(C)=C=CN.F | 110 ± 2 | 287 ± 2 |
| CC(C)C=C=N.F | 77 ± 2 | 306 ± 2 |
| CC1(C)[C@H](F)[C@@H]1N | 62 ± 2 | 337 ± 2 |
| C[C@@H]1C[C@@H](N)[C@@H]1F | 26 ± 2 | 362 ± 9 |
| CC=C=CN.CF | 179 ± 2 | 485 ± 2 |

---

Reactions of CC1=N[SiH2]N([SiH3])C1=S

| product | reaction energy (kJ/mol) | barrier (kJ/mol) |
|---|---|---|
| Cc1[nH][siH][n+]([SiH3])c1[S-] | 79 ± 2 | 259 ± 2 |
| Cc1n[siH]n([SiH3])c1S | 133 ± 2 | 292 ± 2 |
| C=C1N[SiH2]N([SiH3])C1=S | 3 ± 2 | 302 ± 2 |
| CC1=N[SiH]=[N+]([SiH3])C1[S-] | 210 ± 3 | 344 ± 3 |
| CC1=C2S[SiH2]N2[SiH2]N1 | -17 ± 2 | 349 ± 9 |
| C=C=N[SiH2]N([SiH3])C=S | 120 ± 2 | 378 ± 2 |

---

Reactions of COCC(N)(O)CCN

| product | reaction energy (kJ/mol) | barrier (kJ/mol) |
|---|---|---|
| COCC(=O)CCN.N | 44 ± 3 | 186 ± 3 |
| COCC(=N)CCN.O | 62 ± 3 | 220 ± 3 |
| CO/C=C(/N)CCN.O | 79 ± 3 | 264 ± 3 |
| NCCC(N)=O.[CH2-][OH+]C | 351 ± 3 | 287 ± 3 |
| CNCCC(N)(O)CO | -24 ± 3 | 351 ± 3 |
| C.N=CCC(N)(O)CO | 13 ± 3 | 381 ± 3 |
| COC(N)(O)CCCN | -23 ± 3 | 403 ± 3 |
| CCN.COCC(=N)O | 49 ± 3 | 442 ± 3 |
| C=N.COCC(C)(N)O | 89 ± 3 | 447 ± 3 |

---

Reactions of CC(N)(O)C(F)(F)F

| product | reaction energy (kJ/mol) | barrier (kJ/mol) |
|---|---|---|
| CC(=O)C(F)(F)F.N | 62 ± 2 | 175 ± 2 |
| CC(=N)C(F)(F)F.O | 64 ± 2 | 251 ± 2 |
| C=C(N)C(F)(F)F.O | 76 ± 2 | 277 ± 2 |
| CC(N)=O.FC(F)F | 3 ± 2 | 285 ± 2 |
| CC(=[NH2+])C([O-])(F)F.F | 112 ± 2 | 300 ± 2 |
| C=C(O)C(F)(F)F.N | 100 ± 2 | 328 ± 2 |

---

Reactions of C/C=C(/C=C\O)CC

| product | reaction energy (kJ/mol) | barrier (kJ/mol) |
|---|---|---|
| CCC(=CC=O)CC | -31 ± 1 | 102 ± 1 |
| CC[C@@H]1[C@H](C)[C@H]1C=O | -5 ± 1 | 242 ± 1 |
| CCC1(/C=C\O)CC1 | 36 ± 1 | 335 ± 8 |

---

Reactions of CB1CC[C@@H]2O[C@]12C

| product | reaction energy (kJ/mol) | barrier (kJ/mol) |
|---|---|---|
| CB1CCC=C(C)O1 | -207 ± 2 | 100 ± 2 |
| C=C1B(C)CCC1O | -37 ± 2 | 219 ± 2 |
| C=C[C@@H]1O[C@]1(C)BC | 113 ± 2 | 231 ± 2 |

---

Reactions of C#CC1CC1.C=C1CCNN1

| product | reaction energy (kJ/mol) | barrier (kJ/mol) |
|---|---|---|
| C(=C\C1CC1)/CC1=NNCC1 | -209 ± 3 | 98 ± 3 |
| C=C(CC1=NNCC1)C1CC1 | -209 ± 3 | 106 ± 3 |
| C=C(CC1=CCNN1)C1CC1 | -153 ± 3 | 142 ± 3 |
| CC1(C=C=C2CC2)CCNN1 | -62 ± 3 | 185 ± 3 |

---

Reactions of NC(O)(Br)COc1ccccc1

| product | reaction energy (kJ/mol) | barrier (kJ/mol) |
|---|---|---|
| Br.NC(=O)COc1ccccc1 | -13 ± 4 | 55 ± 4 |
| O[C@@]1(Br)CO[C@H]2C=CC=C[C@@H]2N1 | 103 ± 4 | 392 ± 4 |
| NC(O)(Br)COC1=C=CC=CC1 | 303 ± 4 | 468 ± 4 |

---

Reactions of CC1(CS)CNNS1

| product | reaction energy (kJ/mol) | barrier (kJ/mol) |
|---|---|---|
| CC1(CS)CNS1=N | 69 ± 2 | 217 ± 9 |
| C/C(=C\S)CNNS | 94 ± 2 | 283 ± 3 |
| C/C(=C/S)CNNS | 79 ± 2 | 303 ± 3 |
| CC1(S)CCNNS1 | -7 ± 2 | 351 ± 2 |
| C[C@@H]1CNNS[C@@H]1S | 5 ± 2 | 397 ± 2 |

---

Reactions of CS(=O)(=O)CC(N)(O)CCl

| product | reaction energy (kJ/mol) | barrier (kJ/mol) |
|---|---|---|
| CS(=O)(=O)CC(=O)CCl.N | 56 ± 3 | 144 ± 3 |
| C=S(C)(=O)O.NC(=O)CCl | 197 ± 3 | 207 ± 3 |
| CS(=O)(=O)/C=C(\O)CCl.N | 71 ± 3 | 236 ± 3 |
| CS(=O)(=O)CC(=N)CCl.O | 58 ± 3 | 248 ± 3 |
| C=S(=O)(O)CC(N)(O)CCl | 197 ± 3 | 283 ± 3 |

---

Reactions of C=N[C@@H]1O[C@H]1N=C

| product | reaction energy (kJ/mol) | barrier (kJ/mol) |
|---|---|---|
| C=NC1C=NCO1 | -102 ± 2 | 150 ± 2 |
| C=NC(=O)/C=N\C | -87 ± 2 | 179 ± 2 |
| C=NC1CN=CO1 | -134 ± 2 | 188 ± 9 |